Calculated reactions (electronic energies, gas phase; relative to separate molecules; closed-shell steps only)

product, barrier (kcal/mol)

Reactions of CNC(C)(O)C#CCl
CC(=O)C#CCl.CN	38 ± 1  (loss of methylamine)
C#CCl.CNC(C)=O	44 ± 1
C[NH+]1C(Cl)=[C-]C1(C)O	48 ± 1  (ring closure (ring of 4))
C/N=C(/C)C#CCl.O	49 ± 1  (loss of water)
C#CCl.C/N=C(/C)O	52 ± 1
C.C/N=C(/O)C#CCl	99 ± 1  (loss of methane)


Reactions of C=C1OC1CO
O=C1CC1CO	34 ± 2  ([1,3] shift of a group)
CC(=O)CC=O	41 ± 1
C=C(O)/C=C\O	53 ± 1
C=C1OCC1O	62 ± 1
C#CC(O)CO	76 ± 1


Reactions of N/C=C/SC=O.N=C1CON1
N=C[C@H](SC=O)[C@]1(N)CON1	26 ± 1  (addition)
N=C[C@H](SC=O)[C@@]1(N)CON1	27 ± 1  (addition)
N=C[C@H](N[C@@H]1CON1)SC=O	45 ± 1  (addition)


Reactions of C=C1CC(NN)=NC(O)C1
C=C(C)C/C(=N\C=O)NN	43 ± 1
C=C(CC=O)CC(=N)NN	43 ± 1


Reactions of COCC1C=C(Cl)C1
C=C(Cl)/C=C/COC	35 ± 1  (ring opening)
C=C(Cl)/C=C\COC	39 ± 1  (ring opening)


Reactions of C=C(C)CC1=NC(O)=CC1
C=C(C)CC1C=CC(O)=N1	27 ± 1  ([1,5] hydrogen shift)
C=C(C)CC1=CCC(O)=N1	33 ± 1  ([1,5] hydrogen shift)
C=C(C)CC1=[NH+]C([O-])=CC1	49 ± 1  ([1,3] hydrogen shift)
C=C1CC2(CCC(O)=N2)C1	64 ± 1
C=C(C)/C=C1\CCC(O)=N1	73 ± 1  ([1,5] hydrogen shift)
C=C1CC(C(=C)C)C(O)=N1	81 ± 2  ([1,5] shift of a group)


Reactions of ClCC1C=CC1
C=C/C=C/CCl	35 ± 1  (ring opening)
ClC1CC=CC1	60 ± 1
C=C1C=CC1.Cl	62 ± 1  (loss of hydrogen chloride)
ClCC1[C@H]2C[C@H]12	81 ± 1


Reactions of CC1C2=C1N2N
C/C=C1\[C-]2[NH2+]N12	3 ± 1  ([1,4] shift of a group)


Reactions of NC(=O)C1C=C(Br)C1
C=C(Br)/C=C/C(N)=O	33 ± 1  (ring opening)
N=C(O)C1C=C(Br)C1	46 ± 1  ([1,3] hydrogen shift)
N[C@]1(O)[C@H]2C(Br)=C[C@H]21	63 ± 1
BrC1C=CC1.N=C=O	66 ± 1  (loss of isocyanic acid)
N/C(O)=C1\C=C(Br)C1	66 ± 1  ([1,3] hydrogen shift)
O=C1N[C@@]2(Br)C[C@@H]1C2	75 ± 2
BrC1=CCC1.N=C=O	86 ± 1  (loss of isocyanic acid)


Reactions of CC(C)[C@](C)(F)[C@H](F)Cl
C=C(C(C)C)C(F)Cl.F	61 ± 1  (loss of hydrogen fluoride)
CC(C)=C(C)C(F)Cl.F	63 ± 1  (loss of hydrogen fluoride)
C/C(=C(/F)Cl)C(C)C.F	64 ± 1  (loss of hydrogen fluoride)
CC(C)[C@H](F)[C@](C)(F)Cl	82 ± 1


Reactions of C[C@H]1[C@@H]2[C@H](O)N=C(S)[C@@]21Cl
C[C@H]1[C@@H]2[C@H](O)NC(=S)[C@@]21Cl	34 ± 1  ([1,3] hydrogen shift)
C[C@H]1[C@H](C=O)[C@]1(Cl)C(=N)S	49 ± 1
CC1=CC(O)NC(S)=C1Cl	75 ± 1
C[C@H]1C[C@]1(Cl)/C(S)=N\C=O	77 ± 1
C/C=C/C(Cl)=C(S)\N=C/O	77 ± 1


Reactions of CS(=O)C1=CC([SiH3])C1
C=C(/C=C\[SiH3])S(C)=O	33 ± 1  (ring opening)
C[S+](O[SiH3])C1=C[CH-]C1	39 ± 1  ([1,5] shift of a group)
[CH2-][S+](O)C1=CC([SiH3])C1	51 ± 1  ([1,3] hydrogen shift)
C[S+]1O[SiH2]C2C[C-]1C2	54 ± 1
C[S+](O)C1=C[C-]([SiH3])C1	56 ± 1  ([1,5] hydrogen shift)
C[S+](O)[C-]1CC2[SiH2]C12	59 ± 1